Calculated barriers (electronic energies, gas phase; relative to separate molecules)

Start: C#Cc1ccco1.O=CO
* C=C(OC=O)c1ccco1, activation energy 32.4 ± 0.5 kcal/mol  (addition)
* C#CC1(OC=O)CC=CO1, activation energy 41.7 ± 0.4 kcal/mol  (addition)
* O[C@@H]1C=C=C2OC=C[C@H]2O1, activation energy 47.7 ± 0.4 kcal/mol  ([4+2] cycloaddition)
* O[C@@H]1OC=C=C2OC=C[C@@H]21, activation energy 48.3 ± 0.4 kcal/mol  ([4+2] cycloaddition)
* O[C@@H]1C=C=C2OC=C[C@@H]2O1, activation energy 49.4 ± 0.4 kcal/mol  ([4+2] cycloaddition)
* O[C@@H]1OC=C=C2OC=C[C@H]21, activation energy 51.8 ± 0.5 kcal/mol  ([4+2] cycloaddition)
* C#CC1(C(=O)O)C=CCO1, activation energy 52.4 ± 0.4 kcal/mol  (addition)

* * *

Start: C#[N+][O-].Sc1ccco1
* SC1=C[C@@H]2ON=C[C@@H]2O1, activation energy 16.6 ± 0.6 kcal/mol  ([3+2] cycloaddition)
* S[C@@]12C=NO[C@@H]1C=CO2, activation energy 16.8 ± 0.6 kcal/mol  ([3+2] cycloaddition)
* SC1=C[C@@H]2C=NO[C@@H]2O1, activation energy 18.5 ± 0.6 kcal/mol  ([3+2] cycloaddition)
* O/N=C\C1C=COC1=S, activation energy 19.3 ± 0.7 kcal/mol  (addition)
* C#N.O=[SH]c1ccco1, activation energy 53.5 ± 0.6 kcal/mol  (substitution at oxygen)

* * *

Start: C#[N+][O-].FC(F)c1ccco1
* FC(F)[C@@]12C=NO[C@@H]1C=CO2, activation energy 15.8 ± 0.8 kcal/mol  ([3+2] cycloaddition)
* C#N.O=C/C=C\C(=O)C(F)F, activation energy 82.2 ± 0.8 kcal/mol
* C#[N+]O/C(=C\C=C/[O-])C(F)F, activation energy 82.7 ± 2.1 kcal/mol

* * *

Start: C#[N+][O-].CC(=O)c1ccco1
* CC(=O)[C@@]12OC=C[C@@H]1C=NO2, activation energy 16.1 ± 0.8 kcal/mol  ([3+2] cycloaddition)
* CC(=O)[C@@]12C=NO[C@@H]1C=CO2, activation energy 17.8 ± 0.8 kcal/mol  ([3+2] cycloaddition)
* CC1=C2OC=CC2[N+]([O-])=CO1, activation energy 42.1 ± 0.8 kcal/mol  ([4+2] cycloaddition)

* * *

Start: C#[N+][O-].CSc1ccco1
* CSC1=C[C@@H]2ON=C[C@@H]2O1, activation energy 16.0 ± 0.7 kcal/mol  ([3+2] cycloaddition)
* CS[C@@H]1C=C[C@@H](C#[N+][O-])O1, activation energy 38.4 ± 0.7 kcal/mol  (addition)
* C=NOc1ccc(SC)o1, activation energy 41.8 ± 2.1 kcal/mol  (addition)

* * *

Start: C#[N+][O-].CC(=O)Cc1ccco1
* CC(=O)CC1=C[C@@H]2ON=C[C@@H]2O1, activation energy 17.2 ± 0.8 kcal/mol  ([3+2] cycloaddition)
* CC(=O)C[C@@]12OC=C[C@@H]1C=NO2, activation energy 18.0 ± 0.9 kcal/mol  ([3+2] cycloaddition)